Lowest calculated barriers found (gas phase, no zero-point energy; products apart; closed-shell steps only)

# NCC1N2OSN12
* NCC1N=[S+]O[N-]1, reaction energy -110 ± 9 kJ/mol, barrier 11 ± 2 kJ/mol
* NCC1N=[N+]1S[O-], reaction energy -160 ± 2 kJ/mol, barrier 74 ± 9 kJ/mol

---

# N#C/C(=N/O)C(F)ON
* F.N#C/C(=C\ON)N=O, reaction energy +94 ± 3 kJ/mol, barrier 142 ± 3 kJ/mol
* N#C/C(=C\F)N=O.NO, reaction energy +152 ± 3 kJ/mol, barrier 209 ± 3 kJ/mol
* N#C/C(=[NH+]/[O-])C(F)ON, reaction energy +34 ± 3 kJ/mol, barrier 239 ± 3 kJ/mol
* N=C1NOC(F)/C1=N\O, reaction energy -20 ± 3 kJ/mol, barrier 280 ± 3 kJ/mol

---

# CS/C(C)=N/OC(C)C
* C=CC.CSC(C)N=O, reaction energy +164 ± 3 kJ/mol, barrier 278 ± 3 kJ/mol
* C=CC.CS/C(C)=N/O, reaction energy +87 ± 3 kJ/mol, barrier 294 ± 3 kJ/mol
* C=C(N=O)SC.CCC, reaction energy +179 ± 3 kJ/mol, barrier 335 ± 9 kJ/mol

---

# C=CC[N+](=C)[B-](F)(F)F
* C=CCN(CF)B(F)F, reaction energy +72 ± 3 kJ/mol, barrier 201 ± 3 kJ/mol
* F[B-](F)(F)[N+]12CCC1C2, reaction energy +50 ± 3 kJ/mol, barrier 223 ± 3 kJ/mol
* C#N.C=CC.FB(F)F, reaction energy +104 ± 3 kJ/mol, barrier 232 ± 3 kJ/mol
* C#C.C=[N+](C)[B-](F)(F)F, reaction energy +159 ± 3 kJ/mol, barrier 274 ± 3 kJ/mol
* FCC1CN(B(F)F)C1, reaction energy +101 ± 3 kJ/mol, barrier 318 ± 3 kJ/mol
* C=C/C=[N+](/C)[B-](F)(F)F, reaction energy -29 ± 3 kJ/mol, barrier 324 ± 3 kJ/mol
* C=[N+](/C=C/C)[B-](F)(F)F, reaction energy -15 ± 3 kJ/mol, barrier 336 ± 3 kJ/mol